Calculated relative energies of isomers, kJ/mol (gas phase, no zero-point energy; best shapes found; machine-learned potential, ±3 kJ/mol)

C[C@H]1C[C@@H](N)C[C@@H]1O < C[C@H](N)C[C@H](C)C=O < CC(C)C(O)CC=N
0, 16, 27

---

CC[C@]1(F)SCO[C@H]1O < CC[C@]1(S)OCO[C@H]1F < CCC(F)(S)C1OCO1
0, 19, 106